Calculated reaction path (electronic energies, gas phase; machine-learned potential, ±0.6 kcal/mol)

C/C=C/C(ON)C(C)C → CC=C=CC(C)C.NO

Reactant (Å):
C 0.28 3.43 0.91
C -0.14 2.00 1.01
C 0.29 1.03 0.20
C -0.14 -0.40 0.33
O 0.99 -1.24 0.60
N 1.41 -1.00 1.95
C -0.80 -0.95 -0.94
C 0.13 -0.93 -2.15
C -1.33 -2.36 -0.69
H 0.75 3.77 1.84
H -0.58 4.08 0.74
H 0.98 3.58 0.09
H -0.83 1.74 1.81
H 1.00 1.26 -0.58
H -0.84 -0.49 1.16
H 1.69 -1.93 2.25
H 2.27 -0.47 1.86
H -1.65 -0.29 -1.14
H 1.02 -1.52 -1.96
H -0.38 -1.35 -3.02
H 0.43 0.08 -2.41
H -0.50 -3.05 -0.49
H -1.87 -2.73 -1.57
H -2.01 -2.39 0.16

Transition state (Å), 79 kcal/mol above it:
C 0.75 3.48 -0.04
C -0.17 2.34 0.26
C 0.22 1.07 0.37
C -0.38 -0.18 0.62
O 1.38 -0.97 0.45
N 1.92 -1.58 1.62
C -1.20 -0.94 -0.38
C -0.74 -0.72 -1.82
C -1.28 -2.42 -0.04
H 0.74 4.22 0.77
H 0.44 4.00 -0.95
H 1.77 3.13 -0.17
H -1.22 2.60 0.40
H 1.40 0.21 0.36
H -0.49 -0.51 1.65
H 2.74 -2.09 1.30
H 2.26 -0.82 2.21
H -2.20 -0.49 -0.27
H 0.25 -1.16 -1.96
H -1.43 -1.21 -2.51
H -0.68 0.33 -2.07
H -0.30 -2.88 -0.13
H -1.97 -2.93 -0.71
H -1.63 -2.57 0.98

Product (Å), at 23 kcal/mol:
C 1.40 2.76 -0.22
C -0.03 2.49 0.14
C -0.52 1.31 0.43
C -1.02 0.13 0.70
O 2.14 -0.65 0.73
N 1.96 -1.55 1.84
C -1.61 -0.82 -0.32
C -1.52 -0.27 -1.74
C -0.94 -2.19 -0.22
H 1.82 3.53 0.42
H 1.47 3.13 -1.25
H 2.01 1.87 -0.14
H -0.71 3.34 0.17
H 1.28 -0.22 0.68
H -1.01 -0.22 1.73
H 2.18 -2.46 1.45
H 2.73 -1.33 2.46
H -2.67 -0.94 -0.06
H -0.48 -0.14 -2.03
H -1.99 -0.96 -2.44
H -2.01 0.70 -1.82
H 0.11 -2.12 -0.49
H -1.43 -2.90 -0.88
H -0.99 -2.58 0.80

Changing bonds at start, saddle and product (Å; atoms numbered as listed): C3–H14 1.09, 1.46, 2.38; C4–O5 1.43, 1.94, 3.26; O5–H14 2.76, 1.19, 0.96